[R]CC(=S)OCC (loss of acetaldehyde): computed barriers for 5 substituents R (gas phase, no zero-point energy; closed-shell steps only; lowest routes found; ±0.03 eV)

R = formyl: CCOC(=S)CC=O → CC=O.O=CCC=S

barrier, eV
CCOC(=S)CCCO → CC=O.OCCCC=S: 3.15
CCOC(=S)CC=O → CC=O.O=CCC=S: 3.14
CCCC(=S)OCC → CC=O.CCCC=S: 3.19
CCOC(C)=S → CC=O.CC=S: 3.18
CCOC(=S)COC(F)(F)F → CC=O.FC(F)(F)OCC=S: 3.03